Easiest reactions found, calculated (electronic energies, gas phase; products apart; closed-shell steps only; from a machine-learned potential)

Reactions of C=C(C)CC(=O)F
→ C=C(C)C=C=O.F: barrier 60.6 ± 0.5 kcal/mol, energy change 27.6 ± 0.5 kcal/mol
→ CC(C)=CC(=O)F: barrier 66.5 ± 0.5 kcal/mol, energy change -3.9 ± 0.5 kcal/mol
→ C=C(C)/C=C(/O)F: barrier 75.7 ± 0.5 kcal/mol, energy change 21.1 ± 0.5 kcal/mol
→ C=C1CC(O)(F)C1: barrier 78.5 ± 0.5 kcal/mol, energy change 25.2 ± 0.5 kcal/mol
→ C=C(C)/C=C(\O)F: barrier 78.8 ± 0.5 kcal/mol, energy change 20.8 ± 0.5 kcal/mol
→ CC1=CC(F)OC1: barrier 79.5 ± 2.1 kcal/mol, energy change 11.1 ± 0.5 kcal/mol
→ C#CC.C=C(O)F: barrier 80.1 ± 0.5 kcal/mol, energy change 59.5 ± 0.5 kcal/mol
→ C=C(C)CF.[C-]#[O+]: barrier 91.9 ± 0.5 kcal/mol, energy change 20.8 ± 0.5 kcal/mol
→ CC1=CC(O)(F)C1: barrier 94.2 ± 0.5 kcal/mol, energy change 25.1 ± 0.5 kcal/mol

* * *

Reactions of O=C(F)CCF
→ C=CC(=O)F.F: barrier 59.3 ± 0.4 kcal/mol, energy change 11.8 ± 0.4 kcal/mol
→ F.O=C=CCF: barrier 60.7 ± 0.4 kcal/mol, energy change 30.8 ± 0.4 kcal/mol
→ C=C.O=C(F)F: barrier 69.3 ± 0.5 kcal/mol, energy change 22.9 ± 0.4 kcal/mol
→ O/C(F)=C/CF: barrier 77.2 ± 0.4 kcal/mol, energy change 23.4 ± 0.4 kcal/mol
→ O/C(F)=C\CF: barrier 78.2 ± 0.4 kcal/mol, energy change 22.3 ± 0.4 kcal/mol
→ FCCF.[C-]#[O+]: barrier 95.6 ± 0.4 kcal/mol, energy change 20.9 ± 0.4 kcal/mol
→ O=C(CF)CF: barrier 109.0 ± 0.4 kcal/mol, energy change 21.6 ± 0.4 kcal/mol

* * *

Reactions of C=CCC(=O)F
→ C=CC=C=O.F: barrier 61.0 ± 0.4 kcal/mol, energy change 27.7 ± 0.4 kcal/mol
→ C=C/C=C(\O)F: barrier 77.6 ± 0.5 kcal/mol, energy change 18.9 ± 0.4 kcal/mol
→ FC1C=CCO1: barrier 77.7 ± 2.0 kcal/mol, energy change 11.9 ± 0.4 kcal/mol
→ O=C1CC(F)C1: barrier 83.4 ± 0.4 kcal/mol, energy change 15.7 ± 0.4 kcal/mol
→ C=CCF.[C-]#[O+]: barrier 92.1 ± 0.4 kcal/mol, energy change 20.9 ± 0.4 kcal/mol

* * *

Reactions of NC(=O)CC(=O)F
→ N=C(O)CC(=O)F: barrier 47.0 ± 0.5 kcal/mol, energy change 12.5 ± 0.5 kcal/mol
→ C=C(O)F.N=C=O: barrier 52.5 ± 0.5 kcal/mol, energy change 38.9 ± 0.5 kcal/mol
→ N/C(O)=C\C(=O)F: barrier 54.3 ± 0.5 kcal/mol, energy change 8.2 ± 0.5 kcal/mol
→ F.NC(=O)C=C=O: barrier 60.4 ± 0.5 kcal/mol, energy change 27.5 ± 0.5 kcal/mol
→ C=C(N)OC(=O)F: barrier 61.3 ± 0.5 kcal/mol, energy change 25.9 ± 0.5 kcal/mol
→ C=C=O.NC(=O)F: barrier 66.5 ± 0.5 kcal/mol, energy change 30.2 ± 0.5 kcal/mol
→ N=C1CC(O)(F)O1: barrier 74.1 ± 0.5 kcal/mol, energy change 32.2 ± 0.5 kcal/mol
→ NC(=O)/C=C(/O)F: barrier 74.6 ± 0.5 kcal/mol, energy change 22.1 ± 0.5 kcal/mol
→ NC(=O)/C=C(\O)F: barrier 75.2 ± 0.5 kcal/mol, energy change 8.4 ± 0.5 kcal/mol
→ CC(=O)F.N=C=O: barrier 82.5 ± 0.5 kcal/mol, energy change 13.9 ± 0.5 kcal/mol

* * *

Reactions of O=C(F)CF
→ F.O=C=CF: barrier 68.3 ± 0.4 kcal/mol, energy change 42.6 ± 0.3 kcal/mol
→ O/C(F)=C/F: barrier 80.3 ± 0.3 kcal/mol, energy change 27.1 ± 0.3 kcal/mol
→ FCF.[C-]#[O+]: barrier 89.0 ± 0.4 kcal/mol, energy change 9.8 ± 0.4 kcal/mol
→ F[C@@H]1O[C@H]1F: barrier 90.8 ± 2.0 kcal/mol, energy change 29.4 ± 0.3 kcal/mol
→ F[C@@H]1O[C@@H]1F: barrier 90.9 ± 2.0 kcal/mol, energy change 31.2 ± 0.3 kcal/mol

* * *

Reactions of CC(=O)CC(=O)F
→ C/C(O)=C\C(=O)F: barrier 56.9 ± 0.5 kcal/mol, energy change 3.2 ± 0.5 kcal/mol
→ C=C=O.CC(=O)F: barrier 57.2 ± 0.5 kcal/mol, energy change 24.0 ± 0.5 kcal/mol
→ CC(=O)C=C=O.F: barrier 57.5 ± 0.5 kcal/mol, energy change 23.1 ± 0.5 kcal/mol
→ C/C(O)=C/C(=O)F: barrier 58.7 ± 0.5 kcal/mol, energy change -4.4 ± 0.5 kcal/mol
→ C=C(O)CC(=O)F: barrier 70.5 ± 0.5 kcal/mol, energy change 10.1 ± 0.5 kcal/mol
→ C=C1CC(O)(F)O1: barrier 72.5 ± 0.5 kcal/mol, energy change 28.4 ± 0.5 kcal/mol

* * *

Reactions of O=C(F)CCO
→ F.O=C1CCO1: barrier 47.9 ± 0.4 kcal/mol, energy change 16.9 ± 0.4 kcal/mol
→ C=C(O)F.C=O: barrier 49.4 ± 0.4 kcal/mol, energy change 44.3 ± 0.4 kcal/mol
→ C=CC(=O)F.O: barrier 58.8 ± 0.4 kcal/mol, energy change 13.6 ± 0.4 kcal/mol
→ OC1(F)CCO1: barrier 59.3 ± 0.4 kcal/mol, energy change 18.6 ± 0.4 kcal/mol
→ F.O=C=CCO: barrier 64.5 ± 0.5 kcal/mol, energy change 33.2 ± 0.5 kcal/mol
→ C=C.O=C(O)F: barrier 69.8 ± 0.5 kcal/mol, energy change 15.4 ± 0.4 kcal/mol
→ OC/C=C(/O)F: barrier 81.5 ± 0.4 kcal/mol, energy change 25.9 ± 0.4 kcal/mol
→ C=O.CC(=O)F: barrier 96.2 ± 0.5 kcal/mol, energy change 19.3 ± 0.4 kcal/mol

* * *

Reactions of C#CCCC(=O)F
→ C=C=COC(=C)F: barrier 61.2 ± 0.5 kcal/mol, energy change 37.2 ± 0.5 kcal/mol
→ C#CCC=C=O.F: barrier 62.7 ± 0.5 kcal/mol, energy change 33.7 ± 0.5 kcal/mol
→ O=C1CC/C1=C\F: barrier 79.4 ± 0.5 kcal/mol, energy change 5.6 ± 0.5 kcal/mol
→ C#CC/C=C(/O)F: barrier 80.0 ± 0.5 kcal/mol, energy change 25.3 ± 0.5 kcal/mol
→ O=C1C=C(F)CC1: barrier 87.6 ± 0.5 kcal/mol, energy change -22.4 ± 0.5 kcal/mol
→ C=C1CC1C(=O)F: barrier 87.6 ± 0.5 kcal/mol, energy change 4.4 ± 0.5 kcal/mol
→ FC1CC=C=CO1: barrier 94.7 ± 0.5 kcal/mol, energy change 38.6 ± 0.5 kcal/mol
→ OC1(F)C=C=CC1: barrier 95.0 ± 0.5 kcal/mol, energy change 51.5 ± 0.5 kcal/mol
→ C#CCCF.[C-]#[O+]: barrier 95.6 ± 0.5 kcal/mol, energy change 20.5 ± 0.5 kcal/mol
→ FC1=CCC=CO1: barrier 102.6 ± 0.5 kcal/mol, energy change -2.6 ± 0.5 kcal/mol

* * *

Reactions of O=C(F)Cc1ccc(F)cc1
→ FC1=C[C@@H]2O[C@H](F)C=C2C=C1: barrier 81.3 ± 0.8 kcal/mol, energy change 43.9 ± 0.8 kcal/mol
→ O=C(F)/C=C1\C=CC(F)=CC1: barrier 89.1 ± 0.8 kcal/mol, energy change 27.2 ± 0.8 kcal/mol
→ F.O=C(F)Cc1cc#ccc1: barrier 99.7 ± 0.8 kcal/mol, energy change 75.5 ± 0.8 kcal/mol

* * *

Reactions of NCC(=O)F
→ C=N.F.[C-]#[O+]: barrier 57.5 ± 0.4 kcal/mol, energy change 31.2 ± 0.4 kcal/mol
→ F.NC=C=O: barrier 64.3 ± 0.3 kcal/mol, energy change 36.4 ± 0.4 kcal/mol
→ F.O=C1CN1: barrier 68.0 ± 0.3 kcal/mol, energy change 44.6 ± 0.3 kcal/mol
→ OC1(F)CN1: barrier 74.6 ± 0.3 kcal/mol, energy change 32.3 ± 0.3 kcal/mol
→ N/C=C(/O)F: barrier 80.0 ± 0.4 kcal/mol, energy change 24.0 ± 0.4 kcal/mol

* * *

Reactions of O=C(F)CC(F)F
→ F.O=C=CC(F)F: barrier 62.9 ± 0.5 kcal/mol, energy change 31.1 ± 0.5 kcal/mol
→ F.O=C(F)/C=C/F: barrier 64.2 ± 0.5 kcal/mol, energy change 19.0 ± 0.5 kcal/mol
→ O/C(F)=C\C(F)F: barrier 78.7 ± 0.5 kcal/mol, energy change 21.3 ± 0.5 kcal/mol
→ FCC(F)F.[C-]#[O+]: barrier 97.2 ± 0.5 kcal/mol, energy change 21.2 ± 0.5 kcal/mol
→ O=C(F)C(F)CF: barrier 108.0 ± 0.6 kcal/mol, energy change 13.8 ± 0.5 kcal/mol

* * *

Reactions of CC(=O)CCC(=O)F
→ CC1(O)CC=C(F)O1: barrier 49.7 ± 0.6 kcal/mol, energy change 23.4 ± 0.6 kcal/mol
→ C=C1CCC(O)(F)O1: barrier 58.6 ± 0.6 kcal/mol, energy change 13.0 ± 0.6 kcal/mol
→ CC(=O)CC=C=O.F: barrier 64.7 ± 0.6 kcal/mol, energy change 33.1 ± 0.6 kcal/mol
→ C=C(O)CCC(=O)F: barrier 70.4 ± 0.6 kcal/mol, energy change 12.3 ± 0.6 kcal/mol
→ C/C(O)=C/CC(=O)F: barrier 71.6 ± 0.6 kcal/mol, energy change 10.8 ± 0.6 kcal/mol
→ O=C1CCC(O)(F)C1: barrier 88.5 ± 0.6 kcal/mol, energy change 4.2 ± 0.6 kcal/mol